Computed reactions and their energies (gas phase, no zero-point energy; reactants and products apart; closed-shell steps only)

{
  "reactant": "C=C=C(S)C(N)=C=NCN",
  "reactions_kj_mol": [
    {
      "product": "C=C=C1SC1(N)/C=N/CN",
      "reaction_energy": -47,
      "error": 3
    },
    {
      "product": "C=C=C(S)C(N)C#N.C=N",
      "reaction_energy": -8,
      "error": 3
    },
    {
      "product": "C=CC(=S)C(N)=C=NCN",
      "reaction_energy": -103,
      "error": 3,
      "type": "[1,3] hydrogen shift"
    },
    {
      "product": "C=C1C([S-])=C([NH3+])/C1=N/CN",
      "reaction_energy": -24,
      "error": 3
    },
    {
      "product": "CC1=C([S-])C(=[NH2+])/C1=N/CN",
      "reaction_energy": -141,
      "error": 3
    }
  ]
}

{
  "reactant": "CC1(CF)CC1.S=C=C1NN1",
  "reactions_kj_mol": [
    {
      "product": "FCC1(CC2(C=S)NN2)CC1",
      "reaction_energy": -181,
      "error": 3,
      "type": "addition"
    }
  ]
}

{
  "reactant": "N[C@H]1CN2CO[C@H]1O2",
  "reactions_kj_mol": [
    {
      "product": "NC/C=N\\COC=O",
      "reaction_energy": -118,
      "error": 2
    },
    {
      "product": "C=NCOC(O)C=N",
      "reaction_energy": -53,
      "error": 2
    },
    {
      "product": "NC1=CON(CO)C1",
      "reaction_energy": 47,
      "error": 2
    },
    {
      "product": "C1=CN2COC1O2.N",
      "reaction_energy": 120,
      "error": 2,
      "type": "loss of ammonia"
    },
    {
      "product": "NC1[C]OCN(O)C1",
      "reaction_energy": 241,
      "error": 2
    }
  ]
}

{
  "reactant": "CC[C@]1(N)COBN[C@@H]1NC",
  "reactions_kj_mol": [
    {
      "product": "C/C=C(\\N)COBNCNC",
      "reaction_energy": 75,
      "error": 3
    },
    {
      "product": "CCC(=N)C(NC)NBOC",
      "reaction_energy": 75,
      "error": 3
    }
  ]
}

{
  "reactant": "CSCC1=C(Cl)OC1(O)P",
  "reactions_kj_mol": [
    {
      "product": "CSC/C(C(=O)Cl)=C(\\O)P",
      "reaction_energy": -138,
      "error": 3,
      "type": "ring opening"
    },
    {
      "product": "CSC/C(C(=O)Cl)=C(/O)P",
      "reaction_energy": -155,
      "error": 3,
      "type": "ring opening"
    }
  ]
}

{
  "reactant": "C#CC1CCC1.N/C(Br)=C/O",
  "reactions_kj_mol": [
    {
      "product": "C=C(C1CCC1)C(O)C(=N)Br",
      "reaction_energy": -183,
      "error": 3,
      "type": "addition"
    },
    {
      "product": "N=C(Br)C(O)/C=C/C1CCC1",
      "reaction_energy": -184,
      "error": 3,
      "type": "addition"
    },
    {
      "product": "NC(Br)(C=O)/C=C/C1CCC1",
      "reaction_energy": -212,
      "error": 3,
      "type": "addition"
    },
    {
      "product": "C=C(O/C=C(/N)Br)C1CCC1",
      "reaction_energy": -123,
      "error": 3,
      "type": "addition"
    },
    {
      "product": "N/C(Br)=C/O/C=C/C1CCC1",
      "reaction_energy": -108,
      "error": 3,
      "type": "addition"
    }
  ]
}

{
  "reactant": "CC(=C=O)OC(C)(C)C(C)N",
  "reactions_kj_mol": [
    {
      "product": "C=C(C)C(C)N.CC(=O)C=O",
      "reaction_energy": -3,
      "error": 3
    },
    {
      "product": "CC(=O)C=O.CC(C)=C(C)N",
      "reaction_energy": -21,
      "error": 3
    },
    {
      "product": "CC(=C=O)OC(C)C.CC=N",
      "reaction_energy": 84,
      "error": 3
    }
  ]
}

{
  "reactant": "C=C(N)CC#CN(C)C#CO",
  "reactions_kj_mol": [
    {
      "product": "C=C=CN(C)C#CO.C=C=N",
      "reaction_energy": 108,
      "error": 3
    }
  ]
}

{
  "reactant": "O=C(Cl)C1(S)CO1",
  "reactions_kj_mol": [
    {
      "product": "O=C(Cl)C(=S)CO",
      "reaction_energy": -58,
      "error": 2
    },
    {
      "product": "O[C@]1(Cl)S[C@@]12CO2",
      "reaction_energy": 95,
      "error": 2
    },
    {
      "product": "Cl.O=C1SC12CO2",
      "reaction_energy": 124,
      "error": 2,
      "type": "loss of hydrogen chloride"
    },
    {
      "product": "O=C(S)CCl.[C-]#[O+]",
      "reaction_energy": -98,
      "error": 2,
      "type": "loss of carbon monoxide"
    },
    {
      "product": "O=C(Cl)C(=[SH+])C[O-]",
      "reaction_energy": 162,
      "error": 9,
      "type": "ring opening"
    },
    {
      "product": "O=C(Cl)C(=O)CS",
      "reaction_energy": -96,
      "error": 2
    },
    {
      "product": "O=C1OCC1(S)Cl",
      "reaction_energy": -60,
      "error": 2
    }
  ]
}

{
  "reactant": "C[C@H]1SCC[C@@]1(C)C[SiH3]",
  "reactions_kj_mol": [
    {
      "product": "C=CC(C)(C[SiH3])CCS",
      "reaction_energy": 95,
      "error": 3
    },
    {
      "product": "C[C@H]1S[C@@H]2C[C@@]1(C)C[SiH2]2.[H][H]",
      "reaction_energy": 59,
      "error": 3,
      "type": "loss of hydrogen"
    },
    {
      "product": "CCC1(C)CCS[SiH2]C1",
      "reaction_energy": -93,
      "error": 3
    },
    {
      "product": "CC[C@@]1(C)C[SiH2]S[C@@H]1C",
      "reaction_energy": -97,
      "error": 3
    },
    {
      "product": "C=C[C@@](C)(C[SiH3])[C@@H](C)S",
      "reaction_energy": 92,
      "error": 3
    }
  ]
}

{
  "reactant": "C=CC(=O)CO.CC(Cl)C1NN1",
  "reactions_kj_mol": [
    {
      "product": "C[C@H](Cl)[C@H]1NN1C/C=C(\\O)CO",
      "reaction_energy": -54,
      "error": 4,
      "type": "addition"
    }
  ]
}

{
  "reactant": "CCN1OC1=N.O=CC(=S)CCl",
  "reactions_kj_mol": [
    {
      "product": "CCN1O/C1=N/C(O)C(=S)CCl",
      "reaction_energy": -62,
      "error": 4,
      "type": "addition"
    },
    {
      "product": "CCN1OC12N[S+]1[C-](CCl)C1O2",
      "reaction_energy": 122,
      "error": 4
    },
    {
      "product": "CCN1OC1NSC(=C=O)CCl",
      "reaction_energy": -54,
      "error": 4,
      "type": "addition"
    }
  ]
}